Lowest calculated barriers found (gas phase, no zero-point energy; products apart; machine-learned potential, ±0.8 kcal/mol)

product, barrier, reaction energy (kcal/mol)

Reactions of C[Si](C)(C)CC(=O)SCC=O
C[Si](C)(C)/C=C1\OC(O)CS1	51.3	9.3
C[Si](C)(C)C=C=O.O=CCS	57.1	29.5
C[Si](C)(C)CC1OC(=O)CS1	65.3	-6.0
C[Si](C)(C)/C=C(\O)SCC=O	66.2	21.1  ([1,3] hydrogen shift)
C[Si](C)(C)CC(=O)S/C=C/O	67.3	8.7  ([1,3] hydrogen shift)
C[Si](C)(C)CC(=O)[SH+]/C=C/[O-]	81.9	48.5  ([1,2] hydrogen shift)
C[Si](C)(C)C(=O)CSCC=O	83.2	19.3


Reactions of CC1=NCOC(C)=C1C
C=N/C(C)=C(/C)C(C)=O	20.8	12.5  (ring opening)
CC1=C(C)C(C)OC=N1	48.7	-0.6  ([1,5] hydrogen shift)
C=C1NCOC(C)=C1C	67.1	6.4  ([1,3] hydrogen shift)